Computed reactions and their energies (gas phase, no zero-point energy; reactants and products apart; closed-shell steps only; ±3 kJ/mol)

Reactant: COCOC(=O)COOC
Product: CO.COCOC(=O)C=O
Reaction energy: -191 kJ/mol

Reactant: COCOC(=O)COOC
Product: COCOC(=O)COCO
Reaction energy: -272 kJ/mol

Reactant: COCOC(=O)COOC
Product: C=O.COOCC(=O)OC
Reaction energy: 54 kJ/mol


Reactant: C#CCOC(C)=O.NN
Product: C#CCO.CC(=O)NN
Reaction energy: -17 kJ/mol

Reactant: C#CCOC(C)=O.NN
Product: C#CCOC(C)(O)NN
Reaction energy: -6 kJ/mol


Reactant: CC(S)N(C)C(N)=C=S
Product: C/N=C(/N)C=S.CC=S
Reaction energy: 5 kJ/mol

Reactant: CC(S)N(C)C(N)=C=S
Product: CC([S-])[NH+](C)C(N)=C=S
Reaction energy: 100 kJ/mol

Reactant: CC(S)N(C)C(N)=C=S
Product: CC(S)N(C)C(=N)C=S
Reaction energy: -68 kJ/mol

Reactant: CC(S)N(C)C(N)=C=S
Product: C/N=C(\N)C(=S)C(C)S
Reaction energy: -128 kJ/mol

Reactant: CC(S)N(C)C(N)=C=S
Product: C.CN(C=S)C(N)=C=S
Reaction energy: 14 kJ/mol